Lowest calculated barriers found (gas phase, no zero-point energy; reactants and products apart; machine-learned potential)

Reactions of C[C@@H](CCl)C[C@@H](S)CCl
→ C[C@@H](CCl)C[C@H](Cl)CS: activation energy 202 ± 3 kJ/mol   energy change -2 ± 3 kJ/mol
→ C=C(C)CC(S)CCl.Cl: activation energy 253 ± 3 kJ/mol   energy change +69 ± 3 kJ/mol  (loss of hydrogen chloride)
→ C=C(S)CC(C)CCl.Cl: activation energy 264 ± 3 kJ/mol   energy change +68 ± 3 kJ/mol  (loss of hydrogen chloride)
→ CC(/C=C/CCl)CCl.S: activation energy 308 ± 3 kJ/mol   energy change +88 ± 3 kJ/mol  (loss of hydrogen sulfide)
→ C[C@@H](Cl)CC[C@@H](S)CCl: activation energy 326 ± 3 kJ/mol   energy change -8 ± 3 kJ/mol
→ CC(C)CCl.S=CCCl: activation energy 346 ± 3 kJ/mol   energy change +103 ± 3 kJ/mol

Reactions of CN1C=NN1.S=C1CN1
→ CN1N=N[C@@H]1S[C@H]1CN1: activation energy 130 ± 3 kJ/mol   energy change -120 ± 3 kJ/mol  (addition)
→ CN1C=NN1C1(S)CN1: activation energy 245 ± 3 kJ/mol   energy change -103 ± 3 kJ/mol  (addition)

Reactions of CCSC(O)(C=N)CN
→ CCS.N=CC(=O)CN: activation energy 201 ± 3 kJ/mol   energy change +67 ± 3 kJ/mol
→ CCS.N=C=C(O)CN: activation energy 293 ± 3 kJ/mol   energy change +162 ± 3 kJ/mol
→ CCSC(=O)C=N.CN: activation energy 399 ± 3 kJ/mol   energy change +45 ± 3 kJ/mol  (loss of methylamine)

Reactions of O/C=C(/P)C(O)F
→ O.O=C/C(P)=C/F: activation energy 146 ± 2 kJ/mol   energy change +59 ± 2 kJ/mol  (loss of water)
→ O/C=C\P.O=CF: activation energy 314 ± 2 kJ/mol   energy change +41 ± 2 kJ/mol

Reactions of NC(F)C#CN=C=O
→ NC=C=C=NC(=O)F: activation energy 176 ± 3 kJ/mol   energy change -14 ± 2 kJ/mol  ([1,5] shift of a group)
→ F.N=CC#CN=C=O: activation energy 178 ± 3 kJ/mol   energy change +51 ± 2 kJ/mol  (loss of hydrogen fluoride)
→ NC(=O)N=C=C=CF: activation energy 254 ± 2 kJ/mol   energy change +11 ± 2 kJ/mol  ([1,5] shift of a group)
→ NC(F)=C=C=NC=O: activation energy 305 ± 2 kJ/mol   energy change +32 ± 2 kJ/mol  ([1,5] hydrogen shift)
→ C#CN=C=O.N=CF: activation energy 322 ± 2 kJ/mol   energy change +77 ± 2 kJ/mol
→ O=C=NC1=[C-][NH2+]C1F: activation energy 327 ± 2 kJ/mol   energy change +170 ± 2 kJ/mol

Reactions of CC1(Br)NCO1.O=C(Cl)NCS
→ CC1(Br)OCN1C(=O)NCS.Cl: activation energy 73 ± 4 kJ/mol   energy change -32 ± 4 kJ/mol

Reactions of C=C(N)/C(N)=N\N
→ C/C(N)=C(/N)N=N: activation energy 136 ± 2 kJ/mol   energy change -3 ± 2 kJ/mol  ([1,5] hydrogen shift)

Reactions of C=C=CC(=S)Br.CCCP(C)O
→ Br.C=C=CC(=S)OP(C)CCC: activation energy 124 ± 4 kJ/mol   energy change -18 ± 4 kJ/mol
→ C=C/C=C(/Br)SCCCP(C)O: activation energy 174 ± 9 kJ/mol   energy change -130 ± 4 kJ/mol  (addition)